Computed reactions and barriers (electronic energies, gas phase; products apart; ±3 kJ/mol)

C/[C:4](Br)=C1/NCC[CH:3]1[O:2][CH3:1]>>C[CH:4](Br)C1=[CH:3]CCN1.[CH2:1]=[O:2]
broken C1–H5, O2–C3; formed C4–H5
energy change 47 kJ/mol   Ea = 215 kJ/mol

COC1CCN/C1=[C:1](/[CH3:2])[Br:3]>>COC1CCNC1=[C:1]=[CH2:2].[BrH:3]
broken C1–Br3, C2–H4; formed Br3–H4
energy change 158 kJ/mol   Ea = 262 kJ/mol

C[O:1][CH:2]1CCN/C1=C(\Br)[CH3:3]>>BrC(C1=[CH:2]CCN1)=[CH2:3].C[OH:1]
broken O1–C2, C3–H4; formed O1–H4
energy change 83 kJ/mol   Ea = 300 kJ/mol

COC1/C(=C(\C)Br)[NH:2]C[CH2:1]1>>COC1/C(=C(\C)Br)[NH2+:2]C[CH-:1]1
broken C1–H3; formed N2–H3
energy change 294 kJ/mol   Ea = 332 kJ/mol